Loss of water, calculated (gas phase, no zero-point energy; closed-shell steps only; from a machine-learned potential)

barrier in kcal/mol
- CCOC(O)CO → CCO/C=C/O.O: 75.3 ± 0.3
- C=CC(C)(O)/C(=C/O)CC → C=C=C(C)/C(=C/O)CC.O: 71.5 ± 0.4
- CC[C@@H]1N=C[C@@](C)(O)N1 → CCC1N=CC(C)=N1.O: 48.4 ± 0.6
- CC(O)C1=CC1=S → C=CC1=CC1=S.O: 72.3 ± 0.5
- C=CNC(O)(O)C(C)N → C=C/N=C(/O)C(C)N.O: 61.6 ± 0.6
- C[C@@](O)(CC#N)[C@H](F)CN → C=C(CC#N)C(F)CN.O: 75.8 ± 0.7